Loss of ethane: 10 computed examples (electronic energies, gas phase; closed-shell steps only)

(barrier; kcal/mol)
CCC(O)(O)[C@@H]1N[C@H]1N>>CC.N[C@@H]1N[C@H]1C(=O)O  80.8 ± 0.6
CCCNC(C)CC>>C=NC(C)CC.CC  108.3 ± 0.6
C=C=C(C)C(C)(S)CC>>C=C=C(C)C(C)=S.CC  76.5 ± 0.6
CC[C@@](Cl)(NO)[C@](F)(Br)CC>>CC.CCC(F)(Br)/C(Cl)=N/O  102.5 ± 0.8
CCC(C)(C)/C([SiH3])=C\O>>CC.CC(C)=C([SiH3])C=O  58.9 ± 0.6
CCC1(NN)COCO1>>CC.N/N=C1\COCO1  107.5 ± 0.6
CCC(N)C(=O)S>>CC.N=CC(=O)S  108.1 ± 0.5
C#CNC(CC)C(=O)F>>C#C/N=C/C(=O)F.CC  103.4 ± 0.6
CCC1(C)N=NCCO1>>CC.CC1=NN=CCO1  67.6 ± 2.1
CCC(C)(C)S/C(C)=C/O>>C=C(C)S/C(C)=C/O.CC  117.0 ± 0.7